Isomers, calculated energies in kcal/mol (gas phase, no zero-point energy; best shapes found; machine-learned potential, ±0.5 kcal/mol)

| isomer | energy |
|---|---|
| C/N=C(\C)C(O)OC=O | 0 |
| C/N=C(/C)C(O)OC=O | 5 |
| C/C(=C\O)N(C)OC=O | 46 |
| C/C(C(O)C=O)=[N+](\C)[O-] | 47 |

---

| isomer | energy |
|---|---|
| CC1=NCC(C)(ON)S1 | 0 |
| C=C1NCC(C)(ON)S1 | 14 |
| C=C=NCC(C)(S)ON | 36 |

---

| isomer | energy |
|---|---|
| CC1=CCC(F)=C1 | 0 |
| CC1=CC=C(F)C1 | 1 |
| C=C(F)CC#CC | 29 |
| CC#C[C@@H]1C[C@@H]1F | 41 |
| C=C=C1CC1(C)F | 49 |

---

| isomer | energy |
|---|---|
| CC(C)(N)C=O | 0 |
| CC(C=O)CN | 4 |
| CC(C=N)CO | 7 |
| C/C(=C/O)CN | 8 |
| C[C@@H]1CN[C@H]1O | 15 |
| C[C@@H]1[C@H](N)[C@H]1O | 22 |